Isomers by computed energy, kcal/mol (electronic energies, gas phase; best shapes found; from a machine-learned potential)

CC(=O)[SiH2]Cl  0.0
C=C(O)[SiH2]Cl  6.0 ± 0.4
C[CH-]/[O+]=[SiH]\Cl  23.2 ± 0.4
C/C(O)=[SiH]\Cl  27.7 ± 0.3

---

C[C@]12C=CSC(=O)[C@@H]1CCO2  0.0
C=CSC(=O)C1=C(C)OCC1  8.7 ± 0.8
C[C@]12C[C@H]3S[C@]1(CCO2)C3=O  18.5 ± 0.8
C/C(CC=S)=C(\C=O)CC=O  25.3 ± 0.8
C/C(CC=S)=C(/C=O)CC=O  25.8 ± 0.8
C/C(=C\C=S)C(=C=O)CCO  28.3 ± 0.8
CC1(CC=S)OCCC1=C=O  28.3 ± 0.8
C/C(=C\C=S)OCCC#CO  64.6 ± 0.8

---

C=C(C)CC(O)(OC)B(O)O  0.0
COC(O)(CC1CC1)B(O)O  7.2 ± 0.8
CO[B-](O)(O)C(=[OH+])CC1CC1  19.2 ± 0.8

---

Cc1nsc(C)c1Cl  0.0
C=C=C(Cl)/C(C)=N/S  60.0 ± 2.1
CC1=C(Cl)C1(C)N=S  88.8 ± 2.1
C[C@@]12N3S[C@]1(Cl)[C@]32C  94.0 ± 2.1
C=C1[C@]2(C)N(S)[C@]12Cl  99.0 ± 2.1